Substitution at carbon: 12 computed examples (gas phase, no zero-point energy; relative to the pair in contact; products in contact; closed-shell steps only; ±1.9 kJ/mol)

(barrier, reaction energy; kJ/mol)
- CC(=O)[O-].CS/C=C\O → COC(C)=O.O/C=C\[S-]: 163, +65
- N#C/C=C\O.[Cl-] → O/C=C/Cl.[C-]#N: 281, +123
- N#C/C=C/O.[Cl-] → O/C=C\Cl.[C-]#N: 403, +172
- CO/C=C/O.[Br-] → CBr.[O-]/C=C/O: 188, +171
- C=[N+]([O-])[O-].FC(F)CS → C=[N+]([O-])OC(F)CS.[F-]: 175, +50
- CC/C=C\O.[Cl-] → CCCl.[CH-]=CO: 327, +297
- C[S-].O/C=C/c1ccco1 → CSc1ccco1.[CH-]=CO: 317, +260
- C=C/C=C/O.[Cl-] → C=C/C=C\Cl.[OH-]: 357, +258
- CS/C=C/O.[Br-] → C[S-].O/C=C\Br: 268, +202
- CS/C=C/O.[Br-] → CBr.O/C=C/[S-]: 192, +169
- C[S-].O/C=C/c1ccncc1 → CSc1ccncc1.[CH-]=CO: 331, +281
- CC(=O)O/C=C/O.[C-]#N → CC(=O)[O-].N#C/C=C\O: 137, -148